Isomers, calculated energies in kcal/mol (electronic energies, gas phase; best shapes found; from a machine-learned potential, ±0.6 kcal/mol)

C=NC(C)/C(N)=N/C < CC1=C(N)N(C)CN1 < CC1=[NH+][CH-]N(C)C1N < CC1=C(N)[NH+](C)C[N-]1 < CC1=C([NH-])[NH+](C)CN1
0.0, 3.4, 32.2, 32.6, 37.9